Computed activation energies (electronic energies, gas phase; ±0.6 kcal/mol)

reactant: C/C(=C(\CBr)[NH:2][OH:3])[PH:1]C
product: C/C(C(CBr)=[NH:2])=[P:1]\C.[OH2:3]
bonds: broken P1–H4, N2–O3; formed O3–H4
barrier: 39.5 kcal/mol

reactant: CP/[C:1](C)=C(/CBr)[NH:2][OH:3]
product: CP[C:1](C)(C(CBr)=[NH:2])[OH:3]
bonds: broken N2–O3; formed C1–O3
barrier: 43.9 kcal/mol

reactant: CP/[C:1](C)=C(/CBr)[NH:2]O
product: CP[CH:1](C)/C(CBr)=[N:2]/O
bonds: broken N2–H3; formed C1–H3
barrier: 52.1 kcal/mol

reactant: CP/[C:1](C)=[C:2](/CBr)N[OH:3]
product: CP[C@H:1](C)[C@:2]1(CBr)N[O:3]1
bonds: broken O3–H4; formed C1–H4, C2–O3
barrier: 71.5 kcal/mol